[1,4] hydrogen shift: 6 computed examples (electronic energies, gas phase; closed-shell steps only; machine-learned potential)

barrier, reaction energy in kcal/mol
C=COC(/C=C/[SiH3])CCl → C/C=[O+]\[C-](/C=C/[SiH3])CCl: 55.0 ± 0.6, 36.4 ± 0.6
C=COC(C=C)CC → C=C[C-](CC)/[O+]=C\C: 55.4 ± 0.4, 39.6 ± 0.4
C=COC(F)C=C → C=C[C-](F)/[O+]=C/C: 83.1 ± 2.1, 42.0 ± 2.1
C=COC(C=C)C(F)(F)F → C=C[C-](/[O+]=C\C)C(F)(F)F: 53.4 ± 0.7, 39.4 ± 0.7
C=COC(F)/C=C/[SiH3] → C/C=[O+]/[C-](F)/C=C/[SiH3]: 83.0 ± 2.1, 39.7 ± 2.1
C=COC(F)/C=C/[SiH3] → C/C=[O+]\[C-](F)/C=C/[SiH3]: 58.5 ± 0.6, 41.5 ± 2.1